Loss of methylamine, calculated barrier and reaction energy (gas phase, electronic energies; products apart; closed-shell steps only)

barrier, reaction energy in kcal/mol
- C=N[C@@H](F)[C@@H](PN)[C@H](O)CN → C=N[C@@H](F)[C@H](C=O)PN.CN: 95.7 ± 0.8, +14.6 ± 0.8
- CNC1(N)CN1 → CN.NC1=NC1: 55.6 ± 0.5, +21.5 ± 0.4
- CNC1(N)CN1 → CN.N=C1CN1: 55.6 ± 0.5, +27.1 ± 0.4
- CNSC(CF)C(=S)OC → CN.COC(=S)C(=S)CF: 40.4 ± 0.7, +16.0 ± 0.7
- CCCNCNC → C=NCCC.CN: 57.8 ± 0.5, +15.0 ± 0.5
- C/N=C(\CN)PC → CN.CN=C=PC: 89.3 ± 0.7, +21.3 ± 0.5
- C#C[C@@H](CC)C[C@H](N)NC → C#CC(CC)CC=N.CN: 58.1 ± 0.7, +17.0 ± 0.7
- CCC(N)(CC)OC → CCC(=O)CC.CN: 74.7 ± 0.6, +5.3 ± 0.6
- C=COCN → C=C=O.CN: 64.0 ± 0.4, +11.1 ± 0.3